Computed barriers and reaction energies (gas phase, no zero-point energy; products apart)

reactant: F[C@:1]12[O:2][C@H:3]1C[S:4]2
product: F[C:1](=[O:2])[CH:3]1C[S:4]1
bonds: broken C1–S4, O2–C3; formed C3–S4
barrier: 34.0 ± 0.4 kcal/mol
reaction energy: -42.4 ± 0.4 kcal/mol

reactant: F[C@:1]12O[C@H:2]1[CH2:3][S:4]2
product: F[C:1](O[CH:2]=[CH2:3])=[S:4]
bonds: broken C1–C2, C3–S4
barrier: 43.6 ± 0.4 kcal/mol
reaction energy: -22.2 ± 0.4 kcal/mol

reactant: F[C@@:1]12S[CH2:4][C@@H:3]1[O:2]2
product: F[C:1]1([CH:3]=[O:2])S[CH2:4]1
bonds: broken C1–O2, C3–C4; formed C1–C4
barrier: 46.9 ± 0.4 kcal/mol
reaction energy: -22.2 ± 0.4 kcal/mol

reactant: F[C@@:1]12[C@@H]([O:2]1)[CH2:3][S:4]2
product: F[C:1](C1[O:2][CH2:3]1)=[S:4]
bonds: broken C1–O2, C3–S4; formed O2–C3
barrier: 66.4 ± 2.1 kcal/mol
reaction energy: -6.9 ± 0.4 kcal/mol

reactant: CCC(N=[NH:2])=C(CC)[CH2:1]C
product: CCC(=N/[NH2:2])/C(CC)=[CH:1]/C
bonds: broken C1–H3; formed N2–H3
barrier: 44.5 ± 0.7 kcal/mol
reaction energy: -4.0 ± 0.7 kcal/mol

reactant: CCC(N=[NH:3])=C(CC)[CH2:2][CH3:1]
product: CCC(/C(CC)=N\[NH:3][CH3:1])=[CH2:2]
bonds: broken C1–C2; formed C1–N3
barrier: 78.8 ± 0.7 kcal/mol
reaction energy: 2.4 ± 0.7 kcal/mol

reactant: CCC(N=[NH:3])=[C:2](CC)C[CH3:1]
product: CCC1=N[NH:3][CH2:1]C[CH:2]1CC
bonds: broken C1–H4; formed C1–N3, C2–H4
barrier: 82.4 ± 0.7 kcal/mol
reaction energy: -17.6 ± 0.7 kcal/mol

reactant: CC[C:2](C[CH3:1])=[C:3](CC)N=N
product: CC[C:2]1([CH:3](CC)N=N)C[CH2:1]1
bonds: broken C1–H4; formed C1–C2, C3–H4
barrier: 93.9 ± 2.1 kcal/mol
reaction energy: 12.8 ± 0.7 kcal/mol

reactant: CC/C(=C(\O)[CH2:3]O)[CH2:1][SH:2]
product: CCC(/C(O)=[CH:3]/O)=[CH2:1].[SH2:2]
bonds: broken C1–S2, C3–H4; formed S2–H4
barrier: 44.4 ± 0.6 kcal/mol
reaction energy: 14.8 ± 0.6 kcal/mol

reactant: CC/[C:1](C[SH:2])=[C:3](\O)CO
product: CC[C@:1]1([C@H:3](O)CO)C[S:2]1
bonds: broken S2–H4; formed C1–S2, C3–H4
barrier: 58.2 ± 0.7 kcal/mol
reaction energy: -3.2 ± 0.6 kcal/mol

reactant: CC/C(=C(/CO)[OH:3])[CH2:1][SH:2]
product: CCC(C(CO)=[O:3])=[CH2:1].[SH2:2]
bonds: broken C1–S2, O3–H4; formed S2–H4
barrier: 58.5 ± 0.6 kcal/mol
reaction energy: 6.6 ± 0.6 kcal/mol

reactant: CC/C(=C(\O)[CH2:2][OH:3])[CH2:1]S
product: CC/C(C(O)=[CH2:2])=[CH:1]/S.[OH2:3]
bonds: broken C1–H4, C2–O3; formed O3–H4
barrier: 73.5 ± 0.6 kcal/mol
reaction energy: 10.3 ± 0.6 kcal/mol

reactant: CC/C(CS)=[C:1](\[OH:2])[CH2:3]O
product: CCC(CS)=[C:1]=[O:2].O[CH3:3]
bonds: broken C1–C3, O2–H4; formed C3–H4
barrier: 105.6 ± 0.6 kcal/mol
reaction energy: 21.8 ± 0.6 kcal/mol